Isomers by computed energy, kcal/mol (gas phase, no zero-point energy; best shapes found; ±0.6 kcal/mol)

isomer,energy
Cn1nc(Br)c(=S)s1,0.0
C=N/N=C(/Br)C(=S)S,19.6
C/N=[N+]1\SC([S-])=C1Br,38.3